Calculated reactions, lowest barriers found (electronic energies, gas phase; closed-shell steps only; from a machine-learned potential)

[BH-]1=C=CC[N+]#C1
- B1[C@@H]2[C@H]3C=N[C@@]123: barrier 79.1 ± 0.5 kcal/mol   reaction energy 13.8 ± 0.4 kcal/mol

CC1(C)CON1S
- CC(C)(C[O-])N=[SH+]: barrier 24.5 ± 2.1 kcal/mol   reaction energy 23.2 ± 2.1 kcal/mol
- CC(C)(CO)N=S: barrier 36.3 ± 0.5 kcal/mol   reaction energy -28.7 ± 2.1 kcal/mol